[R]CCC(=O)O: calculated barriers against R (electronic energies, gas phase; closed-shell steps only; lowest routes found; machine-learned potential)

R = formyl: O=CCCC(=O)O → O=CC1CC1(O)O

R,barrier / kcal/mol,reaction energy / kcal/mol
formyl,69.5 ± 0.3,35.1 ± 0.3
silyl,81.4 ± 0.4,35.1 ± 0.4
methylthio,83.1 ± 0.5,36.7 ± 0.5
mercapto,84.9 ± 0.4,39.1 ± 0.4
trifluoromethoxy,90.5 ± 0.7,39.2 ± 0.7